Loss of acetone, calculated (electronic energies, gas phase; products apart; closed-shell steps only; machine-learned potential, ±1.5 kJ/mol)

(reaction energy; kJ/mol)
- CC(C)OC(C)C=O → CC(C)=O.CC1CO1: 91
- CC(C)OC(C)C=O → C/C=C\O.CC(C)=O: 34
- CCOC(C)C(=O)C(C)(C)O → CC(C)=O.CCOC(C)C=O: 71
- COC(C(O)O)C(C)(C)O → CC(C)=O.COCC(O)O: 52
- CC(C)OC(C)C=O → C/C=C/O.CC(C)=O: 35
- C/C(C#N)=N/C(C)(C)O → CC(=N)C#N.CC(C)=O: 39